[R]C[Si](C)(C)Cl with silane: computed barriers against R (electronic energies, gas phase; reactants and products apart; closed-shell steps only; lowest routes found; ±0.6 kcal/mol)

R = methoxy: COC[Si](C)(C)Cl.[SiH4] → COC([SiH3])[Si](C)(C)Cl.[H][H]

barrier, reaction energy (kcal/mol)
- amino  75.3  5.8
- mercapto  75.5  3.1
- 2-hydroxyethyl  71.8  3.7
- ethyl  77.1  5.1
- tert-butyl  79.5  6.0
- methoxy  77.5  6.3
- allyl  77.2  4.8
- chloromethyl  79.3  4.3
- cyano  73.7  3.5